Computed reactions, easiest found (gas phase, electronic energies; relative to separate molecules; from a machine-learned potential, ±1 kcal/mol)

reaction, reaction energy, barrier (kcal/mol)
C=CCc1ccccn1.c1ccoc1 >> C=CC[C@@]12C=C[C@@H](C=N1)[C@@H]1OC=C[C@@H]12  8.6  37.0
C=CCc1ccccn1.c1ccoc1 >> C=CCC1=N[C@@H]2C=C[C@H]1[C@@H]1C=CO[C@@H]12  7.6  37.4